Computed reactions, easiest found (gas phase, no zero-point energy; reactants and products apart; closed-shell steps only)

# CNC(C)(C)C=C=NOC

| product | barrier (kJ/mol) | reaction energy (kJ/mol) |
|---|---|---|
| C=O.CNC(C)(C)CC#N | 84 ± 3 | -208 ± 3 |
| C=C=NOC.CN=C(C)C | 235 ± 3 | 72 ± 3 |

# C=CCC1=CCN1C

| product | barrier (kJ/mol) | reaction energy (kJ/mol) |
|---|---|---|
| C=CC/C(C=C)=N\C | 129 ± 2 | -65 ± 2 |
| C=CC/C(C=C)=N/C | 177 ± 3 | -69 ± 2 |
| C[C@@H]1C[C@]12C=CN2C | 249 ± 3 | 35 ± 2 |
| C=C[CH-]C1=CC[NH+]1C | 303 ± 2 | 148 ± 2 |

# OC(O)=C/C(F)=N/S

| product | barrier (kJ/mol) | reaction energy (kJ/mol) |
|---|---|---|
| O=C(O)/C=C(/F)NS | 29 ± 2 | -33 ± 2 |
| F.O=C(O)C=C=NS | 121 ± 2 | 66 ± 2 |
| F.OC(O)=CC#[N+][S-] | 209 ± 2 | 106 ± 2 |
| O.O=C=C/C(F)=N/S | 247 ± 2 | 101 ± 2 |

# C[CH+]CCOC

| product | barrier (kJ/mol) | reaction energy (kJ/mol) |
|---|---|---|
| CCC/C=[O+]/C | 22 ± 1 | -112 ± 1 |
| C=[O+]CC(C)C | 46 ± 1 | -67 ± 1 |
| C=CCC[OH+]C | 91 ± 1 | -68 ± 1 |

# C=CCc1cncs1

| product | barrier (kJ/mol) | reaction energy (kJ/mol) |
|---|---|---|
| C1=N[C@@H]2C[C@H]3C[C@@]13S2 | 258 ± 2 | 207 ± 2 |
| C1=N[C@@H]2C[C@@H]3C[C@@]13S2 | 307 ± 2 | 273 ± 2 |
| C1=CC2(C=NCS2)C1 | 365 ± 2 | 114 ± 2 |
| C=CC1N=CC(=C)S1 | 413 ± 9 | 64 ± 2 |
| C=C1CC12C=NCS2 | 417 ± 3 | 159 ± 2 |
| c1nc2c(s1)CCC2 | 459 ± 2 | -62 ± 2 |

# CB(C)CCC(=N)N

| product | barrier (kJ/mol) | reaction energy (kJ/mol) |
|---|---|---|
| CB(C)CC=C(N)N | 231 ± 2 | 42 ± 2 |
| CB(C)CCC#N.N | 283 ± 2 | 37 ± 2 |
| CB(C)C/C=C(\[NH-])[NH3+] | 319 ± 2 | 221 ± 2 |
| CCB(C)C.N=C=N | 411 ± 2 | 98 ± 2 |
| CCB(C)C.N#CN | 448 ± 3 | 84 ± 2 |

# C1=COCCC1.C[C@@H]1C[Si@@H]1S

| product | barrier (kJ/mol) | reaction energy (kJ/mol) |
|---|---|---|
| C[C@@H]1C[Si@@H]1S[C@H]1CCCCO1 | 118 ± 3 | -84 ± 3 |
| C[C@@H]1C[Si@@H]1S[C@@H]1CCCCO1 | 131 ± 3 | -81 ± 3 |

# C[C+](C)c1ccc(C(F)(F)F)cc1

| product | barrier (kJ/mol) | reaction energy (kJ/mol) |
|---|---|---|
| C[C+](C)[C@@]12C=C[C@@]3(C(F)(F)F)[C@@H]1[C@@H]23 | 348 ± 4 | 303 ± 4 |